Computed reactions and barriers (electronic energies, gas phase; reactants and products apart; closed-shell steps only; from a machine-learned potential)

reactant: C1OC[N:1]2[CH2:2][CH:3]2CS1
product: C1OC[N:1]=[C:3]([CH3:2])CS1
bonds: broken N1–C2, C3–H4; formed C2–H4
barrier: 256 ± 9 kJ/mol
reaction energy: -81 ± 2 kJ/mol

reactant: C1OC[N:1]2C[CH:2]2CS1
product: C1OC[NH+:1]2C[C-:2]2CS1
bonds: broken C2–H3; formed N1–H3
barrier: 279 ± 3 kJ/mol
reaction energy: 206 ± 2 kJ/mol

reactant: C1OC[N:1]2CC2[CH2:2]S1
product: C1OC[NH+:1]2CC2[CH-:2]S1
bonds: broken C2–H3; formed N1–H3
barrier: 288 ± 2 kJ/mol
reaction energy: 274 ± 3 kJ/mol

reactant: C1O[CH2:1][N:2]2C[CH:3]2CS1
product: C1O/[CH:1]=[N:2]\C[CH2:3]CS1
bonds: broken C1–H4, N2–C3; formed C3–H4
barrier: 292 ± 9 kJ/mol
reaction energy: -87 ± 2 kJ/mol

reactant: C1OC[S:3][CH2:2][CH:1]2CN12
product: C(OC[SH:3])N1C[C:1]1=[CH2:2]
bonds: broken C1–H4, C2–S3; formed S3–H4
barrier: 396 ± 2 kJ/mol
reaction energy: 106 ± 2 kJ/mol

* * *

reactant: ClC1CCO[NH:2]1.O=CC(=S)[N:1]=O
product: O=CC(=S)[N:1]([O-])[NH+:2]1OCCC1Cl
bonds: formed N1–N2
barrier: 13 ± 9 kJ/mol
reaction energy: -10 ± 9 kJ/mol

* * *

reactant: CS[CH2:3][O:2]C#[C:1]C
product: CS[CH2:3][C:1](C)=C=[O:2]
bonds: broken O2–C3; formed C1–C3
barrier: 182 ± 2 kJ/mol
reaction energy: -162 ± 2 kJ/mol

* * *

reactant: NC([O:3][C:2]1(N=[CH2:1])C=CCC1)=[O:4]
product: NC(=[O:3])[O:4][CH2:1]/N=[C:2]1\C=CCC1
bonds: broken C2–O3; formed C1–O4
barrier: 124 ± 3 kJ/mol
reaction energy: -28 ± 3 kJ/mol

reactant: C=N[C:1]1([O:2]C(N)=[O:3])C=CC[CH2:4]1
product: C=N[C:1]1=[CH:4]CC=C1.NC(=[O:2])[OH:3]
bonds: broken C1–O2, C4–H5; formed O3–H5
barrier: 129 ± 3 kJ/mol
reaction energy: 47 ± 3 kJ/mol

reactant: NC([O:3][C:2]1(N=[CH2:1])C=CCC1)=[O:4]
product: NC(=[O:3])[O:4][CH2:1]/N=[C:2]1/C=CCC1
bonds: broken C2–O3; formed C1–O4
barrier: 130 ± 3 kJ/mol
reaction energy: -30 ± 3 kJ/mol

reactant: NC(=O)O[C:3]1([N:2]=[CH2:1])C=[CH:4]CC1
product: NC(=O)O[C:3]1=C[CH2:4]CC1.[CH:1]#[N:2]
bonds: broken C1–H5, N2–C3; formed C4–H5
barrier: 206 ± 3 kJ/mol
reaction energy: 25 ± 3 kJ/mol

reactant: C=NC1(OC([NH2:1])=[O:2])C=CCC1
product: C=NC1(OC(=[NH:1])[OH:2])C=CCC1
bonds: broken N1–H3; formed O2–H3
barrier: 229 ± 3 kJ/mol
reaction energy: 83 ± 3 kJ/mol

reactant: C=NC1(O[C:1](N)=[O:2])C[CH2:4]C=[CH:3]1
product: C=N[C@]12C[CH:4]=C[C@H:3]1[C@@:1](N)([OH:2])O2
bonds: broken C4–H5; formed C1–C3, O2–H5
barrier: 255 ± 3 kJ/mol
reaction energy: 98 ± 3 kJ/mol